Computed reactions, easiest found (gas phase, electronic energies; products apart; closed-shell steps only; machine-learned potential)

C=[N+](CO)[BH-](C)C
→ CB(C)N(C)CO: barrier 29.5 ± 0.5 kcal/mol, reaction energy -35.0 ± 0.5 kcal/mol  ([1,3] hydrogen shift)
→ C.C=NBC.C=O: barrier 47.2 ± 0.5 kcal/mol, reaction energy 17.3 ± 0.5 kcal/mol
→ CCBN(C)CO: barrier 71.5 ± 0.5 kcal/mol, reaction energy -23.7 ± 0.5 kcal/mol
→ C=NB(C)C.CO: barrier 77.8 ± 0.5 kcal/mol, reaction energy -5.6 ± 0.5 kcal/mol  (loss of methanol)
CN(C)C(S)PN
→ C[NH+](C)C([S-])PN: barrier 29.0 ± 0.5 kcal/mol, reaction energy 13.8 ± 0.5 kcal/mol  ([1,3] hydrogen shift)
→ CN(C)C(N)PS: barrier 38.0 ± 0.5 kcal/mol, reaction energy 0.5 ± 0.5 kcal/mol
CC1=C(C(C)C)CCO1
→ C/C=C(\C(C)=O)C(C)C: barrier 71.2 ± 0.4 kcal/mol, reaction energy -0.5 ± 0.4 kcal/mol
→ C.C=C1OCC/C1=C\C: barrier 78.8 ± 0.4 kcal/mol, reaction energy 20.3 ± 0.4 kcal/mol  (loss of methane)
→ C/C=C(/CC=O)C(C)C: barrier 102.5 ± 2.0 kcal/mol, reaction energy 5.9 ± 0.4 kcal/mol
C=C(CC=O)CCC
→ C=C.C=C(C)CC=O: barrier 59.4 ± 0.3 kcal/mol, reaction energy 25.1 ± 0.3 kcal/mol  (loss of ethylene)
→ CCC=C1CC(O)C1: barrier 60.3 ± 0.4 kcal/mol, reaction energy 13.6 ± 0.3 kcal/mol
→ C=C(/C=C/O)CCC: barrier 66.2 ± 0.3 kcal/mol, reaction energy 4.4 ± 0.3 kcal/mol  ([1,3] hydrogen shift)
→ CCCC1=CCOC1: barrier 69.1 ± 0.3 kcal/mol, reaction energy 1.7 ± 0.3 kcal/mol
→ C#CCCC.C=CO: barrier 70.7 ± 0.3 kcal/mol, reaction energy 44.0 ± 0.3 kcal/mol
→ CC/C=C1/CCOC1: barrier 75.2 ± 2.0 kcal/mol, reaction energy 2.9 ± 0.3 kcal/mol
→ CC/C=C1\CCOC1: barrier 77.1 ± 2.0 kcal/mol, reaction energy 2.9 ± 0.3 kcal/mol
CC1CN=C1C(C=N)=C(N)N
→ C=N/C(=C/C)C(C=N)=C(N)N: barrier 43.3 ± 0.8 kcal/mol, reaction energy 9.4 ± 0.8 kcal/mol  (ring opening)
→ CC1CN=C1/C(=C/N)C(=N)N: barrier 59.0 ± 0.8 kcal/mol, reaction energy 0.2 ± 0.8 kcal/mol
→ C[C@@H]1CN=C1[C@@H](C=N)C(=N)N: barrier 93.2 ± 0.8 kcal/mol, reaction energy 17.2 ± 0.8 kcal/mol
BOC(=C)C(C)O
→ BOC(C)C(C)=O: barrier 65.5 ± 0.5 kcal/mol, reaction energy -14.3 ± 0.5 kcal/mol
→ BO[C@@]1(C)O[C@H]1C: barrier 66.8 ± 0.5 kcal/mol, reaction energy 4.0 ± 0.5 kcal/mol
→ BOC(=C)C=C.O: barrier 74.7 ± 0.5 kcal/mol, reaction energy 11.6 ± 0.5 kcal/mol  (loss of water)
→ BO[C@@]1(O)C[C@H]1C: barrier 80.0 ± 2.1 kcal/mol, reaction energy 6.0 ± 0.5 kcal/mol
→ BO.C=C=C(C)O: barrier 85.1 ± 0.5 kcal/mol, reaction energy 25.8 ± 0.5 kcal/mol
→ BOC=C.CC=O: barrier 91.5 ± 0.5 kcal/mol, reaction energy 15.6 ± 0.5 kcal/mol  (loss of acetaldehyde)
C=C(C)C(C)(Cl)COC
→ C=C(C)/C(C)=C\OC.Cl: barrier 49.9 ± 0.6 kcal/mol, reaction energy 15.0 ± 0.7 kcal/mol  (loss of hydrogen chloride)
→ C.C=C(C)C(C)(Cl)C=O: barrier 90.3 ± 2.1 kcal/mol, reaction energy 0.2 ± 0.6 kcal/mol  (loss of methane)
→ C[C@@H]1CCOC[C@@]1(C)Cl: barrier 103.1 ± 0.7 kcal/mol, reaction energy -23.9 ± 0.6 kcal/mol
→ C.C=C1COCC1(C)Cl: barrier 104.3 ± 2.1 kcal/mol, reaction energy 3.2 ± 0.6 kcal/mol  (loss of methane)
COC1CC(=CCl)C1
→ COC1CC=C(Cl)C1: barrier 86.8 ± 0.6 kcal/mol, reaction energy -21.1 ± 0.6 kcal/mol